Calculated reaction energies (electronic energies, gas phase; products apart; from a machine-learned potential)

**SC(S)C1CCO1**
  S.S=CC1CCO1   reaction energy 22.2 ± 0.5 kcal/mol
  O[C@H]1CCS[C@H]1S   reaction energy -28.7 ± 0.5 kcal/mol
  OCCC=C(S)S   reaction energy -8.5 ± 0.5 kcal/mol
  C=CC(S)S.C=O   reaction energy 14.5 ± 0.5 kcal/mol
  C=C.O=CC(S)S   reaction energy 9.9 ± 0.5 kcal/mol
  S/C=C/CCOS   reaction energy 10.9 ± 0.5 kcal/mol
**CN1C=CCC1(O)C(F)=S**
  CN/C=C\CC(=O)C(F)=S   reaction energy 7.3 ± 0.7 kcal/mol
  C=C/C=[N+](C)\C(O)=C(/F)[S-]   reaction energy 25.8 ± 0.7 kcal/mol
  C/N=C/CCC(=O)C(F)=S   reaction energy 3.4 ± 0.7 kcal/mol
  CN1C=CCC1=O.F[C]S   reaction energy 44.6 ± 0.7 kcal/mol
  C=N/C=C\C/C(O)=C(/F)S   reaction energy 17.4 ± 0.7 kcal/mol
  Cn1cccc1O.FC=S   reaction energy 8.6 ± 0.7 kcal/mol
**S=CC(=S)C1=CN1**
  S=C/C(S)=C1C=N\1   reaction energy -21.8 ± 0.5 kcal/mol
  N=C1C=[S+]C=C1[S-]   reaction energy -57.4 ± 2.1 kcal/mol
  S/C=C1/SC12C=N2   reaction energy -10.4 ± 0.5 kcal/mol
**C/C(=C/O)C(=N)F**
  C/C(C=O)=C(/N)F   reaction energy 1.0 ± 0.5 kcal/mol
  CC(=C=N)C=O.F   reaction energy 26.4 ± 0.5 kcal/mol
  CC(C=O)C(=N)F   reaction energy 5.5 ± 0.5 kcal/mol
**CC1=C(Br)[C@H](C)[C@]1(C)O**
  C/C=C(Br)\C(C)=C(/C)O   reaction energy -5.5 ± 0.6 kcal/mol
  C=C1C(C)=C(Br)C1C.O   reaction energy 16.0 ± 0.6 kcal/mol
**C=C[C@H]1C(=S)N[C@@H]1C**
  C=C/C=C/C.N=C=S   reaction energy 7.8 ± 0.6 kcal/mol
  C=C/C=C([S-])\[NH+]=C\C   reaction energy 25.0 ± 0.6 kcal/mol
  C=CNC(=S)/C=C/C   reaction energy -3.5 ± 0.6 kcal/mol
  C[C@H]1N=C2SCC[C@@H]21   reaction energy 4.8 ± 0.6 kcal/mol